Easiest reactions found, calculated (gas phase, no zero-point energy; relative to the pair in contact; products in contact; closed-shell steps only)

Reactions of CC(N)=O.O=P([O-])(O)O

| product | reaction energy (kcal/mol) | barrier (kcal/mol) | kind |
|---|---|---|---|
| C=C(N)[O-].O=P(O)(O)O | 21.9 ± 0.7 | 37.3 ± 0.6 | hydrogen transfer between molecules |
| CC1(N)OP([O-])(O)(O)O1 | 48.3 ± 0.6 | 52.1 ± 0.6 | [2+2] cycloaddition |

Reactions of NC(=O)CO.[Br-]

| product | reaction energy (kcal/mol) | barrier (kcal/mol) | kind |
|---|---|---|---|
| NC([O-])(O)CBr | 51.8 ± 0.6 | 65.2 ± 0.4 |  |

Reactions of CC(=O)NF.[C-]#N

| product | reaction energy (kcal/mol) | barrier (kcal/mol) | kind |
|---|---|---|---|
| C#N.C/C([O-])=N/F | -3.2 ± 0.5 | 1.6 ± 0.5 | hydrogen transfer between molecules |
| CC(=O)[N-]F.[C-]#[NH+] | 10.0 ± 0.5 | 10.9 ± 0.5 | hydrogen transfer between molecules |
| C#N.C=C([O-])NF | 19.0 ± 0.5 | 29.2 ± 0.5 | hydrogen transfer between molecules |

Reactions of CC(=O)NNC(C)=O.[N-]=[N+]=[N-]

| product | reaction energy (kcal/mol) | barrier (kcal/mol) | kind |
|---|---|---|---|
| CC(=O)NNC1(C)[N-]N=NO1 | 40.8 ± 0.9 | 43.0 ± 0.8 | [3+2] cycloaddition |
| C.C/C([O-])=N/N=C=O.[N-]=[N+]=N | 24.9 ± 0.8 | 68.9 ± 0.8 | loss of methane |

Reactions of CC(=O)NCF.O=[N+]=O

| product | reaction energy (kcal/mol) | barrier (kcal/mol) | kind |
|---|---|---|---|
| CC(=O)[NH+]([O-])CF.N#[O+] | 10.1 ± 0.6 | 55.0 ± 2.1 | substitution at oxygen |

Reactions of CNC(C)=O.[Cl-]

| product | reaction energy (kcal/mol) | barrier (kcal/mol) | kind |
|---|---|---|---|
| C/N=C(/C)O.[Cl-] | 12.4 ± 0.4 | 44.7 ± 0.4 | hydrogen shift, carried by another molecule |
| CC(=N)[O-].CCl | 48.0 ± 0.4 | 94.2 ± 0.4 | substitution at carbon |
| C=N.CC=O.[Cl-] | 43.7 ± 0.4 | 120.9 ± 0.4 | loss of acetaldehyde |

Reactions of CS(=O)(=O)CC(N)=O.[C-]#N

| product | reaction energy (kcal/mol) | barrier (kcal/mol) | kind |
|---|---|---|---|
| C#N.CS(=O)([O-])=CC(N)=O | -4.0 ± 0.7 | 9.9 ± 0.7 | hydrogen transfer between molecules |
| C#N.C=S(=O)([O-])CC(N)=O | 14.6 ± 0.7 | 18.6 ± 0.7 | hydrogen transfer between molecules |
| CC#N.NC(=O)CS(=O)[O-] | -20.4 ± 0.7 | 32.1 ± 0.7 | substitution at carbon |
| CS(=O)[O-].N#CCC(N)=O | -20.8 ± 0.7 | 35.9 ± 0.7 | substitution at carbon |

Reactions of CC(=O)NCO.O=[N+]=O

| product | reaction energy (kcal/mol) | barrier (kcal/mol) | kind |
|---|---|---|---|
| C=[NH+]C(C)=O.O=[N+]([O-])O | 5.7 ± 0.6 | 20.0 ± 0.6 | substitution at oxygen |
| C/C(=N/C[OH2+])O[N+](=O)[O-] | 33.1 ± 0.6 | 41.9 ± 0.6 | addition |
| C=O.CC(=[NH2+])O[N+](=O)[O-] | 7.9 ± 0.6 | 45.0 ± 0.6 |  |

Reactions of C=[O+]C.CC(=O)NO

| product | reaction energy (kcal/mol) | barrier (kcal/mol) | kind |
|---|---|---|---|
| C=O.CO/C(C)=[NH+]\O | -17.1 ± 0.6 | 7.9 ± 0.6 | substitution at carbon |

Reactions of CC(=O)NN.[NH4+]

| product | reaction energy (kcal/mol) | barrier (kcal/mol) | kind |
|---|---|---|---|
| CC(=O)N[NH3+].N | -2.5 ± 0.4 | 0.3 ± 0.4 | hydrogen transfer between molecules |

Reactions of CP(C)CC(N)=O.[Cl-]

| product | reaction energy (kcal/mol) | barrier (kcal/mol) | kind |
|---|---|---|---|
| CP(C)C.N=C([O-])Cl | 37.3 ± 0.6 | 84.9 ± 0.6 |  |
| CP(C)C(N)([O-])CCl | 64.8 ± 0.6 | 92.2 ± 2.1 |  |

Reactions of CC(=O)CCC(N)=O.[Br-]

| product | reaction energy (kcal/mol) | barrier (kcal/mol) | kind |
|---|---|---|---|
| C=C(N)[O-].CC(=O)CBr | 67.4 ± 0.7 | 95.2 ± 2.1 | substitution at carbon |